Calculated reactions, lowest barriers found (gas phase, electronic energies; products apart; machine-learned potential)

CS[C@@]1(C(N)N)N=CC[C@H]1C
→ C=S.CC1CCN=C1C(N)N: barrier 1.95 ± 0.03 eV, ΔE 1.12 ± 0.03 eV
→ CSC1=NCCC1C.N=CN: barrier 2.19 ± 0.03 eV, ΔE 0.25 ± 0.03 eV
→ CSC1=NC=CC1C.NCN: barrier 2.84 ± 0.09 eV, ΔE 0.84 ± 0.03 eV
→ CS[C@@]1(C(N)N)N[C]C[C@H]1C: barrier 3.52 ± 0.03 eV, ΔE 1.43 ± 0.03 eV  ([1,2] hydrogen shift)
→ CS[C@]12[C@H](C)CCN1N[C@@H]2N: barrier 4.44 ± 0.03 eV, ΔE 1.39 ± 0.03 eV